Computed activation energies (gas phase, no zero-point energy; relative to separate molecules; closed-shell steps only; machine-learned potential)

Reactions of CC[C@H](C)[C@@](C)(N=S)C(=S)Cl

| product | barrier (kcal/mol) |
|---|---|
| C/C(=N\S)C(=S)Cl.C=CCC | 33.2 ± 2.1 |
| C/C(=N/S)C(=S)Cl.C/C=C/C | 38.6 ± 2.1 |

---

Reactions of O=C1COCCP1

| product | barrier (kcal/mol) |
|---|---|
| OC1=PCCOC1 | 50.2 ± 0.5 |
| C=C(O)PCC=O | 63.0 ± 0.5 |
| OC1=COCCP1 | 68.2 ± 0.5 |
| C1CC2(CO1)OP2 | 71.2 ± 2.1 |
| C=CPC(=O)CO | 75.1 ± 0.5 |
| C=PC(=O)COC | 90.8 ± 0.5 |

---

Reactions of CC(=N)C1CS1.CC(N)/C=C\F

| product | barrier (kcal/mol) |
|---|---|
| C=C(N[C@H](CF)[C@H](C)N)[C@H]1CS1 | 42.3 ± 0.8 |

---

Reactions of C[C@]12C[C@@H]1COC(=O)S2

| product | barrier (kcal/mol) |
|---|---|
| CC1C=CCOC(=O)S1 | 40.2 ± 0.7 |
| CC1=CCCOC(=O)S1 | 40.7 ± 2.1 |
| C=CCOC(=O)S[C]C | 52.6 ± 0.7 |

---

Reactions of NC[C@]1(F)CC[C@@H]1O

| product | barrier (kcal/mol) |
|---|---|
| F.NCC1=CCC1O | 63.8 ± 0.6 |
| F.N/C=C1/CCC1O | 69.4 ± 0.6 |
| NCC1(F)C=CC1.O | 75.9 ± 0.6 |
| CCC(F)(C=O)CN | 79.7 ± 0.6 |
| NCC(F)CCC=O | 84.6 ± 0.6 |

---

Reactions of C=C1C(=O)CSC12CCP2C

| product | barrier (kcal/mol) |
|---|---|
| C=PCCC1=C(C)C(=O)CS1 | 31.1 ± 0.8 |
| CP1CCC2=C(C1)C(=O)CS2 | 32.6 ± 2.1 |
| C=C1C(=O)CS/C1=C\CPC | 48.2 ± 2.1 |